Calculated reaction energies (gas phase, electronic energies; products apart, ions in contact; closed-shell steps only; machine-learned potential)

reaction, reaction energy (kJ/mol)
COC/C(CC(F)(F)F)=N\O>>C=C(CC(F)(F)F)N=O.CO  124 ± 3
COC/C(CC(F)(F)F)=N\O>>COC/C(CC(F)(F)F)=[NH+]\[O-]  45 ± 3
COC/C(CC(F)(F)F)=N\O>>C=C(CC(F)(F)F)NO.C=O  93 ± 3
COC/C(CC(F)(F)F)=N\O>>COC/C(C=C(F)F)=N\O.F  130 ± 3
NOC1(C(N)=O)CC1>>NC1(O)NOC12CC2  118 ± 2
NOC1(C(N)=O)CC1>>NC([O-])=C1CC1.[NH2+]=O  256 ± 9
NOC1(C(N)=O)CC1>>N.O=C1NOC12CC2  131 ± 2
NOC1(C(N)=O)CC1>>N=O.NC(O)=C1CC1  258 ± 2
NOC1(C(N)=O)CC1>>C=C/C(ON)=C(/N)O  75 ± 2
Br[C@]12CO[C@H](C1)C2>>C=COCC(=C)Br  22 ± 2
Br[C@]12CO[C@H](C1)C2>>CC1(Br)C[C]OC1  105 ± 2
Br[C@]12CO[C@H](C1)C2>>OCC1(Br)C=CC1  12 ± 2